Isomers, calculated energies in kJ/mol (gas phase, no zero-point energy; best shapes found; ±2 kJ/mol)

C=C(O)C(C=O)SN  0
NSC1C=C(O)CO1  3
COC(C=C=O)SN  58
N[S+]1C=C[C-](O)CO1  164

---

C=C/C=C(/O)C(=C)F  0
C=C1C=C(O)C1(C)F  18
C#C/C=C(/O)C(C)F  41
C=C=C/C(O)=C(\C)F  48
C=C(F)C1(O)C=C1C  119

---

C=C(C)CNC(C)=O  0
C[C@@]12CN[C@]1(C)OC2  161
CN1[C@]2(C)OC[C@]12C  217

---

CC1=CN=CSC1  0
CC1=CSCN=C1  7
C[C@@H]1[C@H]2N=CS[C@@H]12  31
C=N/C=C(/C)C=S  78